Lowest calculated barriers found (electronic energies, gas phase; products apart; closed-shell steps only)

CC1(F)C=CNCC1

| product | barrier (kJ/mol) | reaction energy (kJ/mol) | kind |
|---|---|---|---|
| C=C1C=CNCC1.F | 189 ± 2 | +60 ± 2 | loss of hydrogen fluoride |
| CC1=CCNC=C1.F | 197 ± 2 | +65 ± 2 | loss of hydrogen fluoride |
| CC1=C=CNCC1.F | 245 ± 3 | +236 ± 2 | loss of hydrogen fluoride |
| C/C(F)=C\C=N.C=C | 277 ± 3 | +172 ± 2 | retro-[4+2] cycloaddition |
| CC1(F)C=C[NH2+]C[CH-]1 | 315 ± 2 | +301 ± 2 | hydrogen shift |
| C=CC(C)(F)CC=N | 360 ± 2 | +74 ± 2 |  |
| C=N/C=C\C(C)(C)F | 465 ± 2 | +86 ± 2 |  |

CNC1(O)CC/C1=C(/C)Cl

| product | barrier (kJ/mol) | reaction energy (kJ/mol) | kind |
|---|---|---|---|
| C/C(Cl)=C1/CCC1=O.CN | 154 ± 3 | +34 ± 3 | loss of methylamine |
| C/N=C1/CC/C1=C(/C)Cl.O | 223 ± 3 | +51 ± 3 | loss of water |
| C=C(Cl)C1=C(NC)CC1.O | 247 ± 3 | +52 ± 3 | loss of water |

CCCC(NC)NCSC

| product | barrier (kJ/mol) | reaction energy (kJ/mol) | kind |
|---|---|---|---|
| CCC/C=N/CSC.CN | 225 ± 3 | +58 ± 3 | loss of methylamine |
| CCC/C=N\C.CSCN | 266 ± 3 | +65 ± 3 |  |
| CCCC(NC)[NH+](C)C[S-] | 293 ± 3 | +87 ± 3 | [1,3] shift of a group |
| CC/C=C/NC.CSCN | 312 ± 3 | +65 ± 3 |  |

CCN(N)C([SiH3])CCl

| product | barrier (kJ/mol) | reaction energy (kJ/mol) | kind |
|---|---|---|---|
| CC[NH+](N)C([SiH2-])CCl | 202 ± 2 | +157 ± 2 | [1,3] hydrogen shift |
| CC[N+](=N)[CH-]CCl.[SiH4] | 225 ± 2 | +142 ± 2 |  |
| C=C([SiH3])N(N)CC.Cl | 241 ± 2 | +44 ± 2 | loss of hydrogen chloride |
| CC/N=C(\[SiH3])CCl.N | 241 ± 2 | -49 ± 2 | loss of ammonia |
| CCN(N)[SiH2]CCCl | 290 ± 9 | -110 ± 2 |  |
| C=C.NNC([SiH3])CCl | 296 ± 2 | +88 ± 2 | loss of ethylene |
| CCN=N.[SiH3]CCCl | 448 ± 2 | +37 ± 2 |  |

CC(=S)C(C)(N)N(C)C

| product | barrier (kJ/mol) | reaction energy (kJ/mol) | kind |
|---|---|---|---|
| C[C@@H]1SCN(C)[C@@]1(C)N | 230 ± 3 | -68 ± 3 |  |
| C=C(S)C(C)(N)N(C)C | 256 ± 3 | +13 ± 3 | [1,3] hydrogen shift |
| CN(C)[C@@]1(N)C[C@]1(C)S | 291 ± 3 | +40 ± 3 |  |
| C.CC(=S)C(=N)N(C)C | 341 ± 3 | +30 ± 3 | loss of methane |

CN(C)[Si](N)(O)ON=O

| product | barrier (kJ/mol) | reaction energy (kJ/mol) | kind |
|---|---|---|---|
| C=[N+](C)[Si](N)([O-])O.N=O | 186 ± 3 | +138 ± 9 |  |

CO[SiH](C)/C(=C/F)N=O

| product | barrier (kJ/mol) | reaction energy (kJ/mol) | kind |
|---|---|---|---|
| CO[SiH](C)ON=C=CF | 115 ± 3 | -59 ± 3 | [1,3] shift of a group |
| CO[Si@@H](C)C1=NO[C@@H]1F | 166 ± 3 | -22 ± 3 | ring closure (ring of 4) |

C=C(F)C(=N)OCC

| product | barrier (kJ/mol) | reaction energy (kJ/mol) | kind |
|---|---|---|---|
| C=C.C=C(F)C(N)=O | 202 ± 2 | +27 ± 2 | loss of ethylene |
| C=C(F)C(=O)NCC | 269 ± 2 | -67 ± 2 | [1,3] shift of a group |
| CCOC1=C(F)CN1 | 280 ± 2 | +142 ± 2 | ring closure (ring of 4) |
| C=C.C=C(F)C(=N)O | 288 ± 2 | +76 ± 2 | loss of ethylene |
| CC(F)=C=N.CC=O | 320 ± 2 | +147 ± 2 | loss of acetaldehyde |
| C#CC(=N)OCC.F | 347 ± 2 | +125 ± 2 | loss of hydrogen fluoride |
| C=CF.CCOC#N | 461 ± 2 | +124 ± 2 |  |

C/N=C1\CPC(C)=C1C

| product | barrier (kJ/mol) | reaction energy (kJ/mol) | kind |
|---|---|---|---|
| C/N=C1\CP2[C@@H](C)[C@]12C | 203 ± 9 | +60 ± 3 |  |
| CNC1=C(C)C(C)=PC1 | 294 ± 3 | -2 ± 3 | [1,5] hydrogen shift |

CCO[C@@H]1N[C@@H]1CSC

| product | barrier (kJ/mol) | reaction energy (kJ/mol) | kind |
|---|---|---|---|
| CCOCC(=N)CSC | 254 ± 3 | -73 ± 3 |  |
| CCOC(=N)CCSC | 267 ± 9 | -123 ± 3 |  |
| CCOC(N)/C=C/SC | 270 ± 3 | -65 ± 3 |  |
| CCO.CSCC1C=N1 | 272 ± 3 | +110 ± 3 | loss of ethanol |

C=CC1CN1O

| product | barrier (kJ/mol) | reaction energy (kJ/mol) | kind |
|---|---|---|---|
| C/C=C\CN=O | 109 ± 2 | -31 ± 2 |  |
| C/C=C\C=N\O | 179 ± 9 | -115 ± 2 |  |
| C=CC1=NC1.O | 275 ± 2 | -73 ± 2 | loss of water |

C#C[C@@H]1C/C(=C\N)[C@H]1C

| product | barrier (kJ/mol) | reaction energy (kJ/mol) | kind |
|---|---|---|---|
| C#C[C@@H]1[C@H](C)C(=C)[C@H]1N | 179 ± 9 | +8 ± 3 | [1,3] shift of a group |
| C=C1[C@@H]2C[C@@]1(C=N)[C@H]2C | 256 ± 3 | +43 ± 3 |  |
| C[C@@H]1[C@H](N)[C@@]12C=C=CC2 | 374 ± 3 | +161 ± 9 |  |